Computed reactions, easiest found (gas phase, electronic energies; products apart; closed-shell steps only; from a machine-learned potential)

reaction, barrier, reaction energy (kcal/mol)
CC1(C)CCC(=O)N(O)C1>>CC1(C)CCC(=O)[NH+]([O-])C1,62 ± 1,31 ± 1
CC1(C)CCC(=O)N(O)C1>>CC1(C)C=NC(=O)CC1.O,76 ± 1,-12 ± 1
CC1(C)CCC(=O)N(O)C1>>CC1(C)CC=C([O-])[NH+](O)C1,77 ± 1,35 ± 1
CC1(C)CCC(=O)N(O)C1>>CC(C)(/C=N/O)CCC=O,80 ± 1,25 ± 1
CCC(C)(CN)CSC>>C=S.CCC(C)(C)CN,77 ± 2,24 ± 1
CCC(C)(CN)CSC>>C=N.CCC(C)CSC,103 ± 1,22 ± 1
CC[C@@]1(C)CN[C@@H](C)C1>>C=CCC(C)(CC)CN,68 ± 1,15 ± 1
CC[C@@]1(C)CN[C@@H](C)C1>>C/C=N\CC(C)(C)CC,98 ± 2,11 ± 1
CC[C@@]1(C)CN[C@@H](C)C1>>C=N[C@@H](C)C[C@@H](C)CC,104 ± 1,13 ± 1
CC[C@@]1(C)CN[C@@H](C)C1>>C/C=N/CC(C)(C)CC,104 ± 1,8 ± 1
CC[C@@]1(C)CN[C@@H](C)C1>>CC[C@@H]1CN[C@@H](C)[C@@H]1C,131 ± 1,1 ± 1
CC(N)(C#N)CP>>CC(=N)CP.[C-]#[NH+],50 ± 1,37 ± 1
CC(N)(C#N)CP>>C=P.CC(N)=C=N,60 ± 1,55 ± 1
CC(N)(C#N)CP>>CC1(N)[C]NPC1,66 ± 1,27 ± 1
CC(N)(C#N)CP>>C/C(C#N)=C\P.N,69 ± 1,15 ± 1
CC(N)(C#N)CP>>C=P.CC(N)C#N,99 ± 1,26 ± 1
CC(N)(C#N)CP>>CC(=N)C#N.CP,107 ± 1,19 ± 1